Calculated reactions, lowest barriers found (electronic energies, gas phase; products apart; from a machine-learned potential)

Reactions of CNC1(C)CNC1=O

| product | reaction energy (kcal/mol) | barrier (kcal/mol) | kind |
|---|---|---|---|
| C=[NH+]/C([O-])=C(\C)NC | 29.7 ± 2.1 | 42.0 ± 0.6 | ring opening |
| C=[NH+]/C([O-])=C(/C)NC | 33.0 ± 2.1 | 51.7 ± 2.1 | ring opening |
| C=C(C)NC.N=C=O | 4.3 ± 0.6 | 54.1 ± 0.6 | retro-[2+2] cycloaddition |
| CNC1(C)CN1.[C-]#[O+] | 26.1 ± 0.6 | 68.8 ± 0.6 | loss of carbon monoxide |